Lowest calculated barriers found (gas phase, electronic energies)

reactant: OC1C=NSS1
product: O/C=C\N=S=S
barrier: 30.8 ± 0.5 kcal/mol
reaction energy: +13.6 ± 0.4 kcal/mol

reactant: OC1C=NSS1
product: OC1=CN=[SH]S1
barrier: 54.2 ± 0.4 kcal/mol
reaction energy: +43.0 ± 0.4 kcal/mol

reactant: OC1C=NSS1
product: O/C(S)=C/N=S
barrier: 69.8 ± 0.5 kcal/mol
reaction energy: +28.2 ± 2.0 kcal/mol

reactant: OC1C=NSS1
product: N1SS[C@H]2O[C@@H]12
barrier: 77.7 ± 0.4 kcal/mol
reaction energy: +24.0 ± 0.4 kcal/mol